Computed reactions and their energies (gas phase, no zero-point energy; reactants and products apart; closed-shell steps only)

C1CC12CC(=[CH2:1])[CH:2]2[CH2:3][OH:4] → C1CC12CC([CH3:1])=[CH:2]2.[CH2:3]=[O:4] (loss of formaldehyde): broken C2-C3, O4-H5; formed C1-H5; ΔE = +88 ± 2 kJ/mol

OCC1C(=[CH2:1])[CH2:2][C:3]12[CH2:4][CH2:5]2 → OCC1C(=[CH2:2])[CH2:1][CH2:4][C:3]1=[CH2:5] (rearrangement): broken C2-C3, C4-C5; formed C1-C4; ΔE = -120 ± 2 kJ/mol

C=[C:1]1CC2(CC2)[CH:2]1[CH2:3][OH:4] → C=[C:1]1CC2(CC2)[CH:2]([OH:4])[CH2:3]1 (rearrangement): broken C1-C2, C3-O4; formed C1-C3, C2-O4; ΔE = -96 ± 2 kJ/mol

C=C1CC2(CC2)[CH:1]1[CH2:2][OH:3] → C=C1CC2(CC2)[CH2:1]1.[CH2:2]=[O:3] (loss of formaldehyde): broken C1-C2, O3-H4; formed C1-H4; ΔE = +90 ± 2 kJ/mol

OCC1C2(CC2)[CH2:3][C:2]1=[CH2:1] → OCC(C1([CH3:3])CC1)[C:2]#[CH:1] (rearrangement): broken C1-H4, C2-C3; formed C3-H4; ΔE = +30 ± 2 kJ/mol

OC[CH:3]1C2(CC2)C[C:2]1=[CH2:1] → OC[CH2:3]C1(C[C:2]#[CH:1])CC1 (rearrangement): broken C1-H4, C2-C3; formed C3-H4; ΔE = +28 ± 2 kJ/mol

[C-]#[N+][C:3](=O)[C:1](=O)[Cl:2] → [C-]#[N+][C:3](=O)[Cl:2].[O+]#[C-:1] (loss of carbon monoxide): broken C1-Cl2, C1-C3; formed Cl2-C3; ΔE = +2 ± 2 kJ/mol

CSP(O)C(C(N)[NH2:2])[SH:1] → CSP(O)[C@@H]([C@H](N)[NH3+:2])[S-:1] ([1,4] hydrogen shift): broken S1-H3; formed N2-H3; ΔE = +35 ± 3 kJ/mol

C[S:1][P:2](C(S)C(N)N)[OH:3] → C[SH:1].NC(N)C(S)[P:2]=[O:3] (loss of methanethiol): broken S1-P2, O3-H4; formed S1-H4; ΔE = +136 ± 3 kJ/mol

CSP(O)[CH:1](S)C(N)[NH2:2] → CSP(O)[C-:1](S)C(N)[NH3+:2] ([1,3] hydrogen shift): broken C1-H3; formed N2-H3; ΔE = +157 ± 3 kJ/mol

CSP(O)C(S)[CH:1]([NH2:2])[NH2:3] → CSP(O)C(S)[CH:1]=[NH:3].[NH3:2] (loss of ammonia): broken C1-N2, N3-H4; formed N2-H4; ΔE = +51 ± 3 kJ/mol

CS[P:1]([OH:2])[CH:3](S)C(N)[NH2:4] → CS[P:1]([O-:2])[NH2+:4]C(N)[CH2:3]S (rearrangement): broken P1-C3, O2-H5; formed P1-N4, C3-H5; ΔE = -2 ± 3 kJ/mol

CC[N:1]1[C@@H:2]2[S:3][C@H:4]12 → CC/[N:1]=[CH:4]/[CH:2]=[S:3] (rearrangement): broken N1-C2, S3-C4; ΔE = -190 ± 2 kJ/mol

C([CH3:3])#[C:4]C1CP1.CC1(Br)[CH:1]=[C:2]1F → C[C@]1(Br)[CH2:1][C@@:2]1(F)[C:4](=C=[CH2:3])[C@H]1CP1 (addition): broken C3-H5; formed C1-H5, C2-C4; ΔE = -208 ± 4 kJ/mol

CC1(Br)[CH:1]=[C:2]1F.C[C:3]#C[CH:4]1CP1 → C[C@]1(Br)[CH2:1][C@@:2]1(F)[C:3](C)=C=[C:4]1CP1 (addition): broken C4-H5; formed C1-H5, C2-C3; ΔE = -186 ± 4 kJ/mol

CS[C@@:1](F)([Cl:2])[C@H:3](C)S → CS/[C:1](F)=[C:3](/C)S.[ClH:2] (loss of hydrogen chloride): broken C1-Cl2, C3-H4; formed Cl2-H4; ΔE = +65 ± 2 kJ/mol

CS[C@@:1](F)([Cl:2])[C@H:3](C)[SH:4] → CS[C@@:1](F)([C@@H:3](C)[Cl:2])[SH:4] (rearrangement): broken C1-Cl2, C3-S4; formed C1-S4, Cl2-C3; ΔE = -3 ± 2 kJ/mol

C[C@H](S)[C@:3](Cl)([S:2][CH3:1])[F:4] → CC(S)[C:3](Cl)=[S:2].[CH3:1][F:4] (loss of fluoromethane): broken C1-S2, C3-F4; formed C1-F4; ΔE = +87 ± 2 kJ/mol

BrC1CC[CH2:3]S1.C=[C:1]=CC(C)=[S:2] → C=[C:1](/C=C(/C)[SH:2])[C@@H:3]1CC[C@H](Br)S1 (addition): broken C3-H4; formed C1-C3, S2-H4; ΔE = -140 ± 4 kJ/mol

Br[CH:3]1CCCS1.C=[C:1]=CC(C)=[S:2] → C=[C:1](/C=C(/C)[SH:2])[C:3]1(Br)CCCS1 (addition): broken C3-H4; formed C1-C3, S2-H4; ΔE = -138 ± 4 kJ/mol

C[C@](ON)([C@](C)(O)C(N)=[CH2:1])[SH:2] → C[C@](ON)([C@](C)(O)C(=[NH2+])[CH3:1])[S-:2] ([1,5] hydrogen shift): broken S2-H3; formed C1-H3; ΔE = +18 ± 3 kJ/mol

C=C(N)[C@@](C)(O)[C@@:1](C)([SH:2])[O:3]N → C=C(N)C(C)(O)[C:1](C)=[S:2].N[OH:3] (fragmentation): broken C1-O3, S2-H4; formed O3-H4; ΔE = +49 ± 3 kJ/mol

C=C(N)[C@@:1]([C@@](C)(S)ON)([CH3:2])[OH:3] → C=C(N)[C:1](C(C)(S)ON)=[CH2:2].[OH2:3] (loss of water): broken C1-O3, C2-H4; formed O3-H4; ΔE = +66 ± 3 kJ/mol

CCC(=[O:1])[N:2](CC)[O:3]/C=[CH:4]/O → CC/C([O:1][CH:4](O)C=[O:3])=[N:2]\CC ([3,3] sigmatropic shift): broken N2-O3; formed O1-C4; ΔE = -148 ± 3 kJ/mol

CCC(=O)N(CC)O/[CH:1]=C/[OH:2] → CCC(=O)N(CC)O[CH2:1]C=[O:2] ([1,3] hydrogen shift): broken O2-H3; formed C1-H3; ΔE = -33 ± 3 kJ/mol

C=[C:1]1[O:2][B:3]2C[SiH2]C[C:4]12F → C=[C:1]=[C:4](F)C[SiH2]C[B:3]=[O:2] (rearrangement): broken C1-O2, B3-C4; ΔE = -40 ± 3 kJ/mol

C=C1OB2C[SiH2][CH2:1][C:2]21[F:3] → C=C1OB2C[SiH2][CH:1]=[C:2]21.[FH:3] (loss of hydrogen fluoride): broken C1-H4, C2-F3; formed F3-H4; ΔE = +71 ± 3 kJ/mol

CO[P:1]([CH3:2])[CH:3]=[O:4] → CO[P:1]1[CH:3]([CH3:2])[O:4]1 (rearrangement): broken P1-C2; formed P1-O4, C2-C3; ΔE = -25 ± 2 kJ/mol

C[P:2](O[CH3:1])[CH:3]=O → C[P-:2][O+]=[CH2:1].O=[CH2:3] (loss of formaldehyde): broken C1-H4, P2-C3; formed C3-H4; ΔE = +268 ± 2 kJ/mol

CO[P:1]([CH3:2])[CH:3]=O → CO[P:1]=[C:3]=O.[CH4:2] (loss of methane): broken P1-C2, C3-H4; formed C2-H4; ΔE = +92 ± 2 kJ/mol

CO[P:1]([CH3:2])[CH:3]=O → CO[P:1]=[CH2:2].O=[CH2:3] (loss of formaldehyde): broken P1-C3, C2-H4; formed C3-H4; ΔE = +119 ± 2 kJ/mol

CP(O[CH3:1])[CH:2]=O → CP1O[CH2:1][C:2]1=O.[H:3][H:4] (loss of hydrogen): broken C1-H3, C2-H4; formed C1-C2, H3-H4; ΔE = +108 ± 2 kJ/mol

C[C@H](P)[C:1]1=NC=N[C@@H:2]1Br → C[C@H](P)[C@@H:1]1N=CN=[C:2]1Br ([1,5] hydrogen shift): broken C2-H3; formed C1-H3; ΔE = +8 ± 3 kJ/mol

C[C@H](P)C1=NC=[N:1][C@@H:2]1Br → CC(P)c1nc[nH:1][c:2]1Br ([1,5] hydrogen shift): broken C2-H3; formed N1-H3; ΔE = -54 ± 3 kJ/mol

C[C@H]([PH2:1])[C:2]1=[N:3]C=N[C@@H]1Br → C[C@@H]1[PH:1][C@@:2]12[C@@H](Br)N=C[NH:3]2 (rearrangement): broken P1-H4; formed P1-C2, N3-H4; ΔE = +8 ± 3 kJ/mol

C[C@H]([PH2:1])[C:2]1=NC=[N:3][C@@H]1Br → C[C@@H]1[PH:1][C@:2]12N=C[NH:3][C@@H]2Br (rearrangement): broken P1-H4; formed P1-C2, N3-H4; ΔE = -15 ± 3 kJ/mol

C[C@H](P)C1=NC=[N:1][C@@H:2]1[Br:3] → CC(P)c1nc[n:1]([Br:3])[cH:2]1 ([1,5] shift of a group): broken C2-Br3; formed N1-Br3; ΔE = +47 ± 3 kJ/mol